Computed reactions, easiest found (gas phase, no zero-point energy; products apart; machine-learned potential)

reaction, reaction energy, barrier (kcal/mol)
CCC1(C#CC#CN)CO1 -> CCC(C#CC#CN)C=O | -20 ± 1 | 47 ± 2
CCC1(C#CC#CN)CO1 -> CCC1(C#CC=C=N)CO1 | -8 ± 1 | 73 ± 1
CCC1(C#CC#CN)CO1 -> C[C@H]1C(=C=C=CN)[C@]12CO2 | 21 ± 1 | 82 ± 1
CC#C/C(CSC)=C(/C)P -> CC=C=C(CSC)C(C)=P | 0 ± 1 | 34 ± 1
CC#C/C(CSC)=C(/C)P -> C=C(C#CC)C(C)=P.CS | 20 ± 1 | 60 ± 1